Calculated reactions, lowest barriers found (gas phase, electronic energies; products apart; closed-shell steps only)

{
 "reactant": "C=C(C#CCN)CC",
 "reactions_kcal_mol": [
  {
   "product": "C=C.C=C=C=CCN",
   "reaction_energy": 37.9,
   "barrier": 64.7,
   "error": 0.6,
   "type": "loss of ethylene"
  },
  {
   "product": "CCC(C)=C=C=CN",
   "reaction_energy": 2.5,
   "barrier": 66.3,
   "error": 0.6,
   "type": "[1,5] hydrogen shift"
  },
  {
   "product": "CCC(C)=C=C1CN1",
   "reaction_energy": 21.2,
   "barrier": 76.0,
   "error": 0.7
  },
  {
   "product": "CC1(C#CCN)CC1",
   "reaction_energy": 7.5,
   "barrier": 79.8,
   "error": 2.1
  },
  {
   "product": "C=C(/C=C1\\CN1)CC",
   "reaction_energy": 6.8,
   "barrier": 93.3,
   "error": 0.6
  }
 ]
}

---

{
 "reactant": "Sc1ccnc(-c2ccncc2)n1",
 "reactions_kcal_mol": [
  {
   "product": "S=c1ccnc(-c2ccncc2)[nH]1",
   "reaction_energy": 0.1,
   "barrier": 29.2,
   "error": 0.9,
   "type": "[1,3] hydrogen shift"
  }
 ]
}

---

{
 "reactant": "COc1nccc(CC#N)n1",
 "reactions_kcal_mol": [
  {
   "product": "COC1=NC=C/C(=C\\C#N)N1",
   "reaction_energy": 8.1,
   "barrier": 61.3,
   "error": 0.8,
   "type": "[1,3] hydrogen shift"
  },
  {
   "product": "COC1=NC=C=C(CC#N)N1",
   "reaction_energy": 56.5,
   "barrier": 126.4,
   "error": 0.8
  }
 ]
}

---

{
 "reactant": "CC=C=C=C(O)CCl",
 "reactions_kcal_mol": [
  {
   "product": "CCC#CC(=O)CCl",
   "reaction_energy": -14.8,
   "barrier": 46.7,
   "error": 0.6,
   "type": "[1,5] hydrogen shift"
  },
  {
   "product": "CC=C=CC(=O)CCl",
   "reaction_energy": -19.0,
   "barrier": 48.3,
   "error": 0.6,
   "type": "[1,3] hydrogen shift"
  },
  {
   "product": "CC#CC#CCCl.O",
   "reaction_energy": 16.4,
   "barrier": 69.5,
   "error": 0.6,
   "type": "loss of water"
  }
 ]
}